Easiest reactions found, calculated (electronic energies, gas phase; products apart; from a machine-learned potential, ±0.6 kcal/mol)

product, barrier, reaction energy (kcal/mol)

CCC(SC)C(C)=S
C=S.CC/C=C(\C)S	39.5	31.9
C=S.CC/C=C(/C)S	39.8	30.0
CC/C(SC)=C(/C)S	59.9	2.4